Computed activation energies (gas phase, electronic energies; relative to separate molecules; ±4 kJ/mol)

Reactant: CC(C)N=C=N.F[C@H]1C2=C1[C@H]2Cl
Product: CC(C)=NC(=N)[C@@]12[C@@H]([C@H]1F)[C@H]2Cl
Barrier: 46 kJ/mol